Lowest calculated barriers found (gas phase, electronic energies; reactants and products apart; closed-shell steps only)

C=C1CC1COCN

| product | barrier (kcal/mol) | reaction energy (kcal/mol) | kind |
|---|---|---|---|
| C=C1CC1CO.C=N | 59.5 ± 0.6 | 18.6 ± 0.6 |  |

CS(=O)(=O)C(Cl)CCc1ccc(N)cc1

| product | barrier (kcal/mol) | reaction energy (kcal/mol) | kind |
|---|---|---|---|
| CS(=O)(O)=C(Cl)CCc1ccc(N)cc1 | 67.8 ± 1.1 | 50.4 ± 1.1 | [1,3] hydrogen shift |
| C=Cc1ccc(N)cc1.CS(=O)(O)=CCl | 88.0 ± 1.1 | 73.4 ± 1.1 |  |

C/C=C(/C(C)=O)C1CS1

| product | barrier (kcal/mol) | reaction energy (kcal/mol) | kind |
|---|---|---|---|
| C=C/C(=C/CS)C(C)=O | 46.9 ± 0.7 | 5.6 ± 0.6 |  |
| C=[S+][CH-]/C(=C\C)C(C)=O | 58.0 ± 0.6 | 31.7 ± 0.6 | ring opening |

CCSC(=N)Cl.OOC12C=C1C2

| product | barrier (kcal/mol) | reaction energy (kcal/mol) | kind |
|---|---|---|---|
| CCS[C@@H](Cl)N[C@@H]1C2=C[C@@]21OO | 38.2 ± 0.9 | -4.1 ± 0.9 | addition |

CC(C)(C)CCC(Cl)CCO

| product | barrier (kcal/mol) | reaction energy (kcal/mol) | kind |
|---|---|---|---|
| CC(C)(C)CC/C=C/CO.Cl | 51.8 ± 0.8 | 20.6 ± 0.8 | loss of hydrogen chloride |
| C=CC(Cl)CCC(C)(C)C.O | 70.6 ± 0.8 | 13.3 ± 0.8 | loss of water |
| C.CC(C)=CCC(Cl)CCO | 115.4 ± 0.8 | 19.9 ± 0.8 | loss of methane |

N=C1C=CC1O

| product | barrier (kcal/mol) | reaction energy (kcal/mol) | kind |
|---|---|---|---|
| N=C=C/C=C/O | 30.8 ± 0.4 | -2.9 ± 0.4 | ring opening |
| [NH2+]=C1C=CC1[O-] | 36.5 ± 0.4 | 31.7 ± 0.4 | [1,4] hydrogen shift |
| N=C=C/C=C\O | 45.1 ± 0.4 | -4.1 ± 0.4 | ring opening |
| N=C1C[C@@H]2O[C@H]12 | 78.1 ± 0.4 | 13.6 ± 0.4 |  |
| C=CC(O)C#N | 82.8 ± 0.4 | -19.6 ± 0.4 |  |
| NC1=CC=C1O | 88.4 ± 0.5 | 33.5 ± 0.4 | [1,5] hydrogen shift |